Lowest calculated barriers found (gas phase, electronic energies; reactants and products apart; closed-shell steps only; machine-learned potential)

{
 "reactant": "CC1=C(Br)CC1(C)O",
 "reactions_kj_mol": [
  {
   "product": "C=C(Br)/C(C)=C(\\C)O",
   "barrier": 129,
   "reaction_energy": -21,
   "error": 2,
   "type": "ring opening"
  },
  {
   "product": "C=C(Br)/C(C)=C(/C)O",
   "barrier": 167,
   "reaction_energy": -24,
   "error": 2,
   "type": "ring opening"
  },
  {
   "product": "C[C@@]12C[C@@H](Br)[C@]1(C)O2",
   "barrier": 319,
   "reaction_energy": 41,
   "error": 2
  },
  {
   "product": "C/C=C(/Br)CC(C)=O",
   "barrier": 322,
   "reaction_energy": -57,
   "error": 9
  }
 ]
}

{
 "reactant": "CC1CC=C1O.S=CC(S)SS",
 "reactions_kj_mol": [
  {
   "product": "C[C@@H]1C[C@@H](SC[C@@H](S)SS)C1=O",
   "barrier": 52,
   "reaction_energy": -151,
   "error": 4,
   "type": "addition"
  },
  {
   "product": "C[C@@H]1CC=C1OSC[C@@H](S)SS",
   "barrier": 198,
   "reaction_energy": -24,
   "error": 4,
   "type": "addition"
  }
 ]
}

{
 "reactant": "C=C/N=C(/Br)C=N",
 "reactions_kj_mol": [
  {
   "product": "BrC1=CNCC=N1",
   "barrier": 89,
   "reaction_energy": -53,
   "error": 2,
   "type": "ring closure (ring of 6)"
  },
  {
   "product": "C=C=N/C(Br)=C\\N",
   "barrier": 156,
   "reaction_energy": 10,
   "error": 2,
   "type": "[1,5] hydrogen shift"
  }
 ]
}

{
 "reactant": "C[C@@H]1CB2CC[C@@H]1[C@@H]2C",
 "reactions_kj_mol": [
  {
   "product": "C=CB1CCCC(C)C1",
   "barrier": 375,
   "reaction_energy": -45,
   "error": 3
  }
 ]
}

{
 "reactant": "CC1=C(Br)CS1.CO/C=C(/C)Cl",
 "reactions_kj_mol": [
  {
   "product": "CO[C@@H]([C@@H](C)Cl)[C@@]1(C)SC=C1Br",
   "barrier": 172,
   "reaction_energy": -87,
   "error": 4,
   "type": "addition"
  },
  {
   "product": "COC[C@@](C)(Cl)[C@@]1(C)SC=C1Br",
   "barrier": 176,
   "reaction_energy": -89,
   "error": 4,
   "type": "addition"
  }
 ]
}

{
 "reactant": "C#CC(=N)SC",
 "reactions_kj_mol": [
  {
   "product": "C=C=C=N.C=S",
   "barrier": 222,
   "reaction_energy": 165,
   "error": 2
  },
  {
   "product": "C#CC(=S)NC",
   "barrier": 264,
   "reaction_energy": -22,
   "error": 2,
   "type": "[1,3] shift of a group"
  },
  {
   "product": "CSC1=CC1=N",
   "barrier": 283,
   "reaction_energy": 61,
   "error": 2
  },
  {
   "product": "C#C[C-](N)[S+]=C",
   "barrier": 315,
   "reaction_energy": 151,
   "error": 9,
   "type": "[1,4] hydrogen shift"
  },
  {
   "product": "C=C1N=C1SC",
   "barrier": 378,
   "reaction_energy": 57,
   "error": 2
  },
  {
   "product": "C#CSC(C)=N",
   "barrier": 402,
   "reaction_energy": -7,
   "error": 2
  }
 ]
}

{
 "reactant": "CC(O)C(=O)N(C)C",
 "reactions_kj_mol": [
  {
   "product": "C/C(O)=C(\\O)N(C)C",
   "barrier": 286,
   "reaction_energy": 106,
   "error": 2,
   "type": "[1,3] hydrogen shift"
  },
  {
   "product": "C=CC(=O)N(C)C.O",
   "barrier": 317,
   "reaction_energy": 73,
   "error": 2,
   "type": "loss of water"
  },
  {
   "product": "C/C(O)=C(\\[O-])[NH+](C)C",
   "barrier": 334,
   "reaction_energy": 166,
   "error": 2,
   "type": "[1,3] hydrogen shift"
  },
  {
   "product": "C=NC.CC(O)C=O",
   "barrier": 376,
   "reaction_energy": 160,
   "error": 2
  }
 ]
}

{
 "reactant": "BrC1CCCOC1",
 "reactions_kj_mol": [
  {
   "product": "Br.C1=CCOCC1",
   "barrier": 237,
   "reaction_energy": 96,
   "error": 2,
   "type": "loss of hydrogen bromide"
  },
  {
   "product": "Br.C1=COCCC1",
   "barrier": 246,
   "reaction_energy": 77,
   "error": 2,
   "type": "loss of hydrogen bromide"
  },
  {
   "product": "BrC1CCOCC1",
   "barrier": 275,
   "reaction_energy": 1,
   "error": 2
  },
  {
   "product": "C=CCC(Br)CO",
   "barrier": 342,
   "reaction_energy": 53,
   "error": 2
  },
  {
   "product": "C=C(Br)CCCO",
   "barrier": 366,
   "reaction_energy": 60,
   "error": 2
  },
  {
   "product": "CC(Br)CCC=O",
   "barrier": 379,
   "reaction_energy": -4,
   "error": 9
  },
  {
   "product": "CCCC(Br)C=O",
   "barrier": 379,
   "reaction_energy": 12,
   "error": 9
  },
  {
   "product": "C[C@@H]1C[C@H](Br)CO1",
   "barrier": 436,
   "reaction_energy": 11,
   "error": 2
  }
 ]
}

{
 "reactant": "CC1([C@@H]2C[C@@]2(C)Cl)CC1",
 "reactions_kj_mol": [
  {
   "product": "C/C(Cl)=C\\CC1(C)CC1",
   "barrier": 281,
   "reaction_energy": -30,
   "error": 9
  },
  {
   "product": "CC(Cl)/C=C/C1(C)CC1",
   "barrier": 289,
   "reaction_energy": -27,
   "error": 9
  },
  {
   "product": "CC1=C(C2(C)CC2)C1.Cl",
   "barrier": 292,
   "reaction_energy": 163,
   "error": 3,
   "type": "loss of hydrogen chloride"
  },
  {
   "product": "C=C/C(C)=C\\C(C)(C)Cl",
   "barrier": 292,
   "reaction_energy": -64,
   "error": 9
  }
 ]
}

{
 "reactant": "BNC=O.Cl[C@@H]1NN[C@@H]1Br",
 "reactions_kj_mol": [
  {
   "product": "BN[C@H](O)N1N[C@@H](Cl)[C@H]1Br",
   "barrier": 164,
   "reaction_energy": -29,
   "error": 3,
   "type": "addition"
  }
 ]
}

{
 "reactant": "CO[C@@]1(O)C[C@]1(C)O",
 "reactions_kj_mol": [
  {
   "product": "CC1(O)CC1=O.CO",
   "barrier": 207,
   "reaction_energy": 113,
   "error": 1,
   "type": "loss of methanol"
  },
  {
   "product": "COC(C)(O)C(C)=O",
   "barrier": 244,
   "reaction_energy": -110,
   "error": 8
  },
  {
   "product": "COC1=CC1(C)O.O",
   "barrier": 319,
   "reaction_energy": 151,
   "error": 1,
   "type": "loss of water"
  },
  {
   "product": "CC1(O)C=C1O.CO",
   "barrier": 338,
   "reaction_energy": 171,
   "error": 1,
   "type": "loss of methanol"
  }
 ]
}

{
 "reactant": "CCC1CCC=C1O",
 "reactions_kj_mol": [
  {
   "product": "C=C.OC1=CCCC1",
   "barrier": 258,
   "reaction_energy": 114,
   "error": 1,
   "type": "loss of ethylene"
  },
  {
   "product": "CCC1CCCC1=O",
   "barrier": 266,
   "reaction_energy": -49,
   "error": 1,
   "type": "[1,3] hydrogen shift"
  },
  {
   "product": "CCCCCC=C=O",
   "barrier": 352,
   "reaction_energy": 50,
   "error": 1
  },
  {
   "product": "O[C@@]12CCC[C@@H]1CC2",
   "barrier": 422,
   "reaction_energy": 23,
   "error": 1
  }
 ]
}